Reactions found by calculation (gas phase, no zero-point energy; relative to the pair in contact; products in contact; machine-learned potential, ±0.6 kcal/mol)

O=C[CH2:1]O.[O-][N+]([O-])=[CH2:2] → O=[N+]([O-])[CH3:2].[O-]/C=[CH:1]\O (hydrogen transfer between molecules): broken C1–H3; formed H3–C2; barrier 20.7 kcal/mol, ΔE +3.8 kcal/mol

C=[N+]([O-])[O-:2].O=C[CH2:1]O → C=[N+]([O-])[OH:2].[O-]/C=[CH:1]\O (hydrogen transfer between molecules): broken C1–H3; formed H3–O2; barrier 23.6 kcal/mol, ΔE +14.4 kcal/mol

OC[CH:1]=[O:2].[O-][N+:4](=[CH2:3])[O-:5] → O=[N:4][CH2:3][O-:2].OC[CH:1]=[O:5] (exchange): broken C1–O2, N4–O5; formed C1–O5, O2–C3; barrier 29.3 kcal/mol, ΔE -9.0 kcal/mol

C=[N+]([O-])[O-:4].O=[CH:1][CH2:2][OH:3] → C=[N+]([O-])[O:4][CH2:2][CH:1]([O-])[OH:3] (two become one): broken C2–O3; formed C1–O3, C2–O4; barrier 43.5 kcal/mol, ΔE +16.0 kcal/mol

C=[N+]([O-])[O-].O=[CH:1][CH2:2][OH:3] → C=[N+]([O-])[O-].O=[C:1]=[CH2:2].[OH2:3] (loss of water): broken C1–H4, C2–O3, C2–H5; formed C2–H4, O3–H5; barrier 69.7 kcal/mol, ΔE +11.5 kcal/mol